[1,5] hydrogen shift, calculated reaction energy (gas phase, electronic energies; ±0.6 kcal/mol)

(reaction energy; kcal/mol)
C=C=C(N=C)C1=CC1 → C=CC(N=C)=C1C=C1: -9
CC1=CCCN=C1Br → CC1=C(Br)NCC=C1: 5
C/C(C(=O)S)=C1/NCC(C)O1 → C/C(C1=NCC(C)O1)=C(/O)S: 5
CC(N=C=N)=C1CCCC1 → C/C(=N/C#N)C1CCCC1: -7
C#C/C(=C\C)SCC → C=C=C(C=C)SCC: 2
C/C=C/C(C=N)=C\N → CCC=C(C=N)C=N: 3